Loss of formaldehyde: 23 computed examples (electronic energies, gas phase; products apart; closed-shell steps only; from a machine-learned potential)

(reaction energy, barrier; kcal/mol)
CON(N)C(C)=C=C=C=O>>C/C(C=C=C=O)=N\N.C=O  -33.2 ± 0.7  22.9 ± 0.7
C=C=C(N)N(CC)OC>>C=C/C(N)=N/CC.C=O  -46.0 ± 0.6  29.7 ± 0.7
OCC(F)(Br)N=S>>C=O.F/C(Br)=N\S  +2.4 ± 2.1  33.6 ± 2.1
N=CC(=O)CCO>>C=C(O)C=N.C=O  +23.7 ± 0.5  40.6 ± 0.5
C=C(COC)C1(C)CC1>>C=C(C)C1(C)CC1.C=O  +7.1 ± 0.4  48.2 ± 0.4
CC(=N)C1(N)CCOCO1>>C=O.CC(=N)C(=N)CCO  +25.1 ± 0.7  49.8 ± 0.7
OCCc1cc[nH]n1>>C=C1C=CNN1.C=O  +52.5 ± 0.6  50.7 ± 0.6
COC(S)=C=C(C)CN>>C=O.CC(C#CS)CN  +13.3 ± 0.6  52.6 ± 0.6
CCN(N)OCO>>C=O.CCN(N)O  +16.7 ± 0.5  53.3 ± 0.5
COC1(F)CCN(C)C=C1C>>C=O.CC1=C(F)CCN(C)C1  +22.9 ± 0.8  58.1 ± 0.8
COC1C(=S)C1=C=C=C=O>>C=O.O=C=C=C=C1C=C1S  +30.1 ± 0.7  62.1 ± 0.8
CC#Cc1cc(COC)[nH]n1>>C=C1CC(C#CC)=NN1.C=O  +33.2 ± 0.8  64.2 ± 0.8
C[C@@H]1OC[C@](F)(C=O)[C@H]1C>>C=O.CC1=C(F)COC1C  +31.8 ± 0.7  77.3 ± 0.7
COCC12CN(CC1C)C2>>C=O.CC1CN2CC1(C)C2  +8.2 ± 0.7  87.2 ± 2.1
Cc1ccc(-c2cc(CO)[nH]n2)cc1>>C=O.Cc1ccc(-c2cc[nH]n2)cc1  +20.7 ± 1.0  90.2 ± 1.0
OCCc1cc[nH]n1>>C=O.Cc1cc[nH]n1  +18.0 ± 0.6  91.3 ± 0.6
C=Cc1cc(CCO)[nH]n1>>C=Cc1cc(C)[nH]n1.C=O  +19.8 ± 0.7  95.7 ± 0.7
CCc1cc(CO)n[nH]1>>C=O.CCc1ccn[nH]1  +21.3 ± 0.6  98.2 ± 0.6
C=C(C)c1cc(CO)n[nH]1>>C=C(C)c1ccn[nH]1.C=O  +21.1 ± 0.7  99.6 ± 0.7
C=C(C)c1cc(C(=O)OC)n[nH]1>>C=C(C)c1cc([C]O)n[nH]1.C=O  +83.5 ± 0.8  105.2 ± 0.8
COC(=O)c1ccn[nH]1>>C=O.O[C]c1ccn[nH]1  +86.9 ± 0.7  105.3 ± 0.7
OC[C@@]12CC[C@@H]1CCO2>>C1C[C@H]2CC[C@H]2O1.C=O  +25.4 ± 0.4  105.7 ± 0.4
COc1cc([Si](C)(C)C)[nH]n1>>C=O.C[Si](C)(C)c1ccn[nH]1  +14.2 ± 0.8  111.0 ± 2.1